Computed reactions and their energies (gas phase, electronic energies; products apart; closed-shell steps only)

reaction, reaction energy (kcal/mol)
C=NOC1=C=NCS1>>C=NC1=NCSC1=O,-102.9 ± 0.6
C=NOC1=C=NCS1>>C#N.O=C1C=NCS1,-96.9 ± 0.6
COC(=O)C(C)SS>>CO[C@]1(O)SS[C@H]1C,21.2 ± 0.6
COC(=O)C(C)SS>>CC1SSC1=O.CO,24.7 ± 0.6
COC(=O)C(C)SS>>CC=S=S.COC=O,33.1 ± 0.6
COC(=O)C(C)SS>>CO/C(O)=C(\C)SS,20.9 ± 0.6
C#CCCC(=C)C(C)C>>CC(C)C1(C)C=C=CC1,31.0 ± 2.0